Calculated reactions (gas phase, electronic energies; relative to separate molecules; closed-shell steps only)

reaction, barrier (kJ/mol)
CS/C=C(C)/C=C\F >> CS[C@H]1C(C)=C[C@H]1F  192 ± 2
CS/C=C(C)/C=C\F >> CS[C]/C(C)=C\CF  260 ± 2
CS/C=C(C)/C=C\F >> C/C(=C\CF)C1CS1  399 ± 2
CC/C(=C/P)ON(C)C(C)=O >> C=NC(C)=O.CCC(=O)CP  159 ± 9
CC/C(=C/P)ON(C)C(C)=O >> C=NC(C)=O.CC/C(O)=C/P  267 ± 3
CC/C(=C/P)ON(C)C(C)=O >> C=C=O.CC/C(=C/P)ONC  322 ± 3
C[C@]1(Cl)C[C@@]12C(=S)O[C@H]2F >> CC1(Cl)C/C1=C/F.O=C=S  196 ± 9
C[C@]1(Cl)C[C@@]12C(=S)O[C@H]2F >> CC1(Cl)CC1=C=S.O=CF  206 ± 3
C[C@]1(Cl)C[C@@]12C(=S)O[C@H]2F >> C[C@H](Cl)/C=C1\C(=S)O[C@H]1F  237 ± 3
C[C@]1(Cl)C[C@@]12C(=S)O[C@H]2F >> C=C1C[C@@]12C(=S)O[C@H]2F.Cl  295 ± 3
C[C@]1(Cl)C[C@@]12C(=S)O[C@H]2F >> CC1=C[C@@]12C(=S)O[C@H]2F.Cl  322 ± 3
NC12O[S+]1[C-]2Cl.O[C@]12N[C@H]1[SiH2]2 >> NC1=C(Cl)SO[SiH2][C@@H]2N[C@]12O  82 ± 3
N/C=C1\OC1(F)C=C=O >> NC1C(=O)C=C(F)C1=O  60 ± 3
N/C=C1\OC1(F)C=C=O >> N/C=C1\OC(=O)C=C1F  66 ± 3
N/C=C1\OC1(F)C=C=O >> N/C=C1\OC(F)=CC1=O  134 ± 3
CC1(C)SCCS1 >> CC(C)=[S+]CC[S-]  288 ± 9
CC1(C)SCCS1 >> C1CS1.CC(C)=S  311 ± 9
CC1(C)SCCS1 >> C=CSC(C)(C)S  320 ± 2
CC1(C)SCCS1 >> C=C.CC1(C)SS1  347 ± 9
CC1(C)SCCS1 >> CC1CSCCS1  371 ± 2
N=C([O-])C(Br)CO >> N/C([O-])=C(/Br)CO  178 ± 2
N=C([O-])C(Br)CO >> [NH-]/C(O)=C(/Br)CO  214 ± 2
CC(CCN)C(=S)Cl >> CC(=C=S)CCN.Cl  184 ± 3
CC(CCN)C(=S)Cl >> C[C@H]1CCNS[C@@H]1Cl  253 ± 2
CC(CCN)C(=S)Cl >> C[C@H]1CCNS[C@H]1Cl  263 ± 2
CC(CCN)C(=S)Cl >> C=CC(C)C(=S)Cl.N  297 ± 2